Computed activation energies (electronic energies, gas phase; closed-shell steps only; from a machine-learned potential, ±0.5 kcal/mol)

reaction, barrier (kcal/mol)
CNN(C)C(C)C(C)C>>C=N.CNC(C)C(C)C  65.2
CNN(C)C(C)C(C)C>>C/N=C(\C)C(C)C.CN  72.3
CB1OC=CC1C>>C[BH-]1[O+]=CC=C1C  28.2
CB1OC=CC1C>>C=C/C=C\OBC  45.4
CB1OC=CC1C>>C[B-]1=C(C)CC=[O+]1  49.5